Computed reactant, transition state and product (gas phase, electronic energies; ±3 kJ/mol)

C[SiH2][C@@](C)(N)[C@@H]1CCO1 → C[SiH2]OCC/C=C(\C)N

24
reactant, positions in Å
C 1.273 -2.491 0.036
Si -0.099 -1.487 -0.710
C -0.798 -0.141 0.443
C -2.178 0.337 -0.027
N -0.838 -0.719 1.799
C 0.139 1.052 0.492
C 0.301 1.944 -0.748
C 1.800 1.699 -0.557
O 1.544 0.693 0.449
H 2.149 -1.864 0.191
H 1.537 -3.326 -0.611
H 0.967 -2.883 1.005
H -1.254 -2.370 -1.020
H 0.314 -0.858 -1.987
H -2.544 1.139 0.622
H -2.894 -0.484 0.018
H -2.162 0.711 -1.051
H -1.460 -1.519 1.821
H -1.232 -0.041 2.445
H -0.067 1.632 1.400
H -0.092 1.498 -1.656
H -0.049 2.968 -0.656
H 2.344 1.285 -1.405
H 2.350 2.542 -0.139

24
transition state, 128 kJ/mol above the reactant
C 1.567 -2.287 0.504
Si 0.441 -1.160 -0.470
C -0.997 0.045 0.485
C -2.144 0.231 -0.493
N -1.340 -0.661 1.706
C -0.037 1.070 0.671
C 0.240 2.151 -0.358
C 1.517 1.498 -0.889
O 1.530 0.324 -0.068
H 2.604 -1.963 0.500
H 1.491 -3.302 0.113
H 1.223 -2.314 1.541
H -0.753 -2.101 -0.586
H 0.672 -0.956 -1.927
H -2.929 0.856 -0.058
H -2.569 -0.749 -0.709
H -1.844 0.669 -1.444
H -1.534 -1.634 1.486
H -2.191 -0.283 2.106
H 0.359 1.204 1.669
H -0.551 2.233 -1.097
H 0.389 3.123 0.106
H 1.492 1.240 -1.949
H 2.412 2.081 -0.683

24
product, -169 kJ/mol relative to the reactant
C 2.208 -2.765 -0.722
Si 1.360 -1.235 -1.324
C -1.657 0.624 1.204
C -2.486 -0.132 0.214
N -2.037 0.360 2.533
C -0.618 1.421 0.917
C -0.025 1.691 -0.429
C 1.454 1.332 -0.501
O 1.696 -0.042 -0.257
H 3.286 -2.617 -0.673
H 2.005 -3.603 -1.389
H 1.852 -3.030 0.272
H -0.098 -1.470 -1.440
H 1.844 -0.832 -2.667
H -3.534 0.163 0.298
H -2.428 -1.200 0.422
H -2.170 0.038 -0.810
H -3.035 0.287 2.655
H -1.646 1.005 3.201
H -0.119 1.906 1.752
H -0.561 1.156 -1.214
H -0.106 2.756 -0.670
H 1.855 1.614 -1.479
H 2.005 1.886 0.260

Changing bonds at start, saddle and product (Å; atoms numbered as listed): Si2-C3 1.91, 2.10, 4.35; C6-O9 1.45, 1.89, 2.98; Si2-O9 2.97, 1.88, 1.64